Hydrogen shift, carried by another molecule, calculated reaction energy and barrier (gas phase, no zero-point energy; reactants and products apart; ±3 kJ/mol)

(reaction energy, barrier; kJ/mol)
CN(C)C.SC1C=CCC1>>CN(C)C.SC1=CCCC1  -7  198
C#[N+][O-].C1=CCCC1>>C1=CCCC1.[C-]#[N+]O  61  207
C#[N+][O-].CCC1C=CCC1>>CCC1C=CCC1.[C-]#[N+]O  61  220
C=CO.OCCC1C=CCC1>>CC=O.OCCC1C=CCC1  -39  228